Computed reactions and their energies (gas phase, electronic energies; closed-shell steps only; machine-learned potential, ±0.6 kcal/mol)

Reactions of CC1OCCN1CF

| product | reaction energy (kcal/mol) |
|---|---|
| C=COCCNCF | 15.0 |
| CC1O[CH-]C[NH+]1CF | 82.8 |
| C=CN(CF)C(C)O | 3.9 |
| CCN(CF)C(C)=O | -20.8 |